Easiest reactions found, calculated (gas phase, no zero-point energy; products apart; closed-shell steps only; machine-learned potential, ±0.7 kcal/mol)

Reactions of C=C(F)C1C=C(CF)CC1
→ C[C@@]1(F)[C@H]2C(CF)=CC[C@H]21: Ea = 55.5 kcal/mol, reaction energy +6.2 kcal/mol
→ FCC1=CC[C@@H]2[C@H]1C[C@H]2F: Ea = 63.4 kcal/mol, reaction energy +2.1 kcal/mol
→ FC[C@]12CC[C@@H]3[C@H]1[C@]3(F)C2: Ea = 64.2 kcal/mol, reaction energy +14.3 kcal/mol
→ C=C=C1C=C(CF)CC1.F: Ea = 73.7 kcal/mol, reaction energy +21.9 kcal/mol  (loss of hydrogen fluoride)
→ C=C1C=C(C(=C)F)CC1.F: Ea = 74.6 kcal/mol, reaction energy +2.9 kcal/mol  (loss of hydrogen fluoride)
→ C#CF.FCC1C=CCC1: Ea = 90.8 kcal/mol, reaction energy +58.8 kcal/mol